Loss of formaldehyde: 12 computed examples (gas phase, no zero-point energy; products apart; closed-shell steps only)

(barrier, reaction energy; kcal/mol)
COCON1CCNC1>>C=O.CON1CCNC1  84.4 ± 0.6  17.0 ± 0.6
CCC(C)(CCO)NO>>C=O.CCC(C)(C)NO  98.5 ± 0.6  21.0 ± 0.6
C=CN(C#N)CO>>C/C=N/C#N.C=O  40.6 ± 0.5  13.6 ± 0.5
CON(C)C#CC=O>>C=O.CN=C=CC=O  25.9 ± 0.6  -42.1 ± 0.6
O=C(/C=C/F)CO>>C=O.O=C=CCF  67.2 ± 0.5  26.3 ± 0.5
OCC1CCPC1>>C1CCPC1.C=O  92.8 ± 0.5  19.6 ± 0.5
CCSC(C)(CCO)C(=O)Br>>C=O.CCSC(C)(C)C(=O)Br  95.9 ± 0.8  16.4 ± 0.8
CCC(O)C(C)(C)CO>>C=O.CCC(O)C(C)C  90.7 ± 0.4  21.2 ± 0.4
C=CN(CC)C(F)(C=C)CO>>C=CN(CC)/C(F)=C\C.C=O  54.1 ± 0.8  16.0 ± 0.8
OCC(F)C1=CCCC1>>C=O.FC=C1CCCC1  47.1 ± 0.6  23.6 ± 0.6
O=CC=C=CCO>>C#CCC=O.C=O  47.9 ± 0.3  24.7 ± 0.3
COC(C)(C)N=O>>C=O.CC(C)=NO  43.3 ± 0.5  -5.3 ± 0.5